Lowest calculated barriers found (gas phase, no zero-point energy; products apart, ions in contact; closed-shell steps only; ±0.7 kcal/mol)

reaction, reaction energy, barrier (kcal/mol)
CNO[C@@H]1N[C@@H](C)[C@H](Cl)O1>>CNOC1NC(C)=CO1.Cl,20,45
CNO[C@@H]1N[C@@H](C)[C@H](Cl)O1>>C=N.C[C@@H]1N[C@@H](O)O[C@H]1Cl,-15,63
CNO[C@@H]1N[C@@H](C)[C@H](Cl)O1>>C=[NH2+].CC(C=O)NC=O.[Cl-],-34,71
CNO[C@@H]1N[C@@H](C)[C@H](Cl)O1>>CNOC(O)N/C(C)=C/Cl,10,89